[1,3] hydrogen shift, calculated (electronic energies, gas phase; closed-shell steps only; from a machine-learned potential, ±0.5 kcal/mol)

(barrier; kcal/mol)
NC(=S)CCl | N=C(S)CCl | 40.2
COCCC(N)=S | COCCC(=N)S | 40.2
NC(=O)C(N)(O)F | NC(=O)C([NH3+])([O-])F | 38.0
NC(=S)CS | N=C(S)CS | 39.8
CS(=O)(=O)CC(N)=S | CS(=O)(=O)/C=C(/N)S | 59.5
CS(=O)(=O)CC(N)=S | CS(=O)(=O)/C=C(\N)S | 54.3
C/C=N\C=C=C(C)CC | C=C(/C=C/N=C\C)CC | 70.4
CC/C(CO)=N\S | CC/C(=C\O)NS | 65.0
CCC(=O)CSCN | CC/C(O)=C/SCN | 69.5
CC(O)C(=S)CCl | CC(O)/C(S)=C\Cl | 57.4